[1,5] hydrogen shift, calculated (electronic energies, gas phase; closed-shell steps only; ±0.6 kcal/mol)

barrier, reaction energy in kcal/mol
N/C=C\[N+](=O)[O-] → N=C/C=[N+](/[O-])O: 13.5, 12.3
C=C(N)C(C)N(C)O → CC(=[NH2+])C(C)N(C)[O-]: 28.9, 26.2
C/N=C1\S\C1=C(/N)[SiH3] → CNC1=C(C(N)=[SiH2])S1: 43.1, 35.6
N=C=C(N)C#CCC=O → N#CC(N)=C=CCC=O: 43.2, -27.6
N=C=C(N)C#CCC=O → N=[C-]C([NH3+])=C=C=CC=O: 55.0, 46.2
NC(N)=C=C=O → N=C(N)C#CO: 56.5, 25.9
C=C1SCCC=C1OC → COC1=C(C)SCC=C1: 65.4, 0.8
CCOC(=O)/C(Br)=C/O → CCO/C(O)=C(/Br)C=O: 79.2, 15.2
C=C1CC=C1C(Cl)=C=O → C=C1C=C/C1=C(/Cl)C=O: 80.4, -5.9
CSCC1C=CC1=O → CSCC1=CC=C1O: 92.9, 43.5